Lowest calculated barriers found (gas phase, electronic energies; relative to the pair in contact; products in contact; ±3 kJ/mol)

reactant: C=[NH2+].c1coc(C2CO2)c1
product: C=N.OC/C=C1/C=CC=[O+]1
reaction energy: 26 kJ/mol
barrier: 46 kJ/mol

reactant: C=[NH2+].c1coc(C2CO2)c1
product: C=N.OC/C=C1\C=CC=[O+]1
reaction energy: 29 kJ/mol
barrier: 49 kJ/mol

reactant: C=[NH2+].c1coc(C2CO2)c1
product: C=[NH+][C@H]1CC=C([C@H]2CO2)O1
reaction energy: 35 kJ/mol
barrier: 166 kJ/mol


reactant: CS(=O)([O-])=CCl.N
product: CS(=O)([O-])=C[NH3+].[Cl-]
reaction energy: -67 kJ/mol
barrier: 169 kJ/mol

reactant: CS(=O)([O-])=CCl.N
product: CS([O-])(O)#CCl.N
reaction energy: 232 kJ/mol
barrier: 253 kJ/mol

reactant: CS(=O)([O-])=CCl.N
product: CS(N)([O-])(O)=CCl
reaction energy: 259 kJ/mol
barrier: 268 kJ/mol